Easiest calculated reactions found for Fc1ccc(CCl)cc1, by partner (gas phase, electronic energies; relative to the pair in contact; products in contact; ±0.7 kcal/mol)

| partner | products | barrier (kcal/mol) | reaction energy (kcal/mol) |
|---|---|---|---|
| hydronium | Cl.O.[CH2+]c1ccc(F)cc1 | 3 | 1 |
| hydroxide | Fc1ccc([CH-]Cl)cc1.O | 6 | -2 |
| cyanide | N#CCc1ccc(F)cc1.[Cl-] | 13 | -39 |
| nitronium | O=[N+]1O[C@H]2C=C(CCl)[C@@H]1C=C2F | 18 | 8 |
| azide ion | C=C1C=CC(F)=CC1N=[N+]=[N-].[Cl-] | 30 | 18 |
| chloride | C=C1C=CC(F)(Cl)C=C1.[Cl-] | 30 | 26 |